Isomers by computed energy, kJ/mol (electronic energies, gas phase; best shapes found; ±3 kJ/mol)

C/C(=C/O)C1=CC(C)[SiH2]O1  0
C=C[SiH2]O/C(C)=C(\C)C=O  57
C=C[SiH2]OC(=C)/C(C)=C\O  78